Computed reactant, transition state and product (electronic energies, gas phase; ±0.6 kcal/mol)

OC1(ONP)BCC=C1 → N=P.OC1(O)BCC=C1

18
reactant, positions in Å
O 0.133 1.732 0.351
C -0.043 0.342 0.225
O -0.663 0.014 -1.013
N 0.238 0.335 -2.091
P -0.486 1.297 -3.316
B -0.999 -0.201 1.391
C -0.181 -1.254 2.210
C 1.157 -1.260 1.506
C 1.233 -0.429 0.461
H 0.919 1.972 -0.149
H 0.548 -0.554 -2.466
H -1.815 0.803 -3.316
H -0.799 2.399 -2.497
H -2.115 0.159 1.565
H -0.666 -2.236 2.205
H -0.101 -0.987 3.269
H 1.981 -1.881 1.829
H 2.112 -0.289 -0.153

18
transition state, 46 kcal/mol above the reactant
O 0.122 1.753 0.224
C -0.020 0.360 0.209
O -0.417 -0.106 -1.067
N 0.677 0.507 -2.455
P -0.611 1.287 -3.242
B -1.138 -0.196 1.212
C -0.466 -1.315 2.077
C 0.974 -1.276 1.619
C 1.211 -0.398 0.640
H 0.857 1.975 -0.359
H 0.753 -0.448 -2.805
H -1.237 0.626 -1.860
H -0.387 2.566 -2.678
H -2.260 0.187 1.231
H -0.934 -2.291 1.907
H -0.577 -1.132 3.151
H 1.739 -1.914 2.042
H 2.169 -0.227 0.165

18
product, -24 kcal/mol relative to the reactant
O -0.664 1.379 0.173
C -0.555 -0.018 0.197
O -1.129 -0.593 -0.988
N 0.615 1.486 -2.432
P 1.062 2.029 -3.845
B -1.237 -0.605 1.516
C -0.137 -1.386 2.311
C 1.079 -1.226 1.426
C 0.861 -0.523 0.310
H -0.079 1.702 -0.532
H 0.099 0.605 -2.512
H -2.041 -0.288 -1.017
H 1.712 3.220 -3.411
H -2.388 -0.473 1.783
H -0.403 -2.435 2.481
H 0.010 -0.966 3.312
H 2.043 -1.648 1.683
H 1.607 -0.301 -0.442

Changing bonds at start, saddle and product (Å; atoms numbered as listed): O3–N4 1.44, 1.87, 3.07; P5–H12 1.42, 1.65, 4.80; O3–H12 2.69, 1.35, 0.96


C[C@H]1OC[C@H](N)[C@H](C)S1 → CC=O.C[C@@H]1S[C@@H]1CN (loss of acetaldehyde)

22
reactant, positions in Å
C -2.234 2.182 0.339
C -1.173 1.108 0.359
O -1.747 -0.080 -0.123
C -0.879 -1.193 -0.030
C 0.349 -1.073 -0.922
N 1.036 -2.358 -0.887
C 1.227 0.138 -0.558
C 1.958 0.022 0.774
S 0.227 1.655 -0.664
H -2.571 2.348 -0.682
H -3.081 1.859 0.940
H -1.842 3.113 0.743
H -0.807 0.942 1.378
H -1.453 -2.061 -0.339
H -0.574 -1.341 1.016
H -0.010 -0.916 -1.940
H 1.811 -2.370 -1.538
H 1.423 -2.536 0.030
H 1.968 0.260 -1.351
H 1.270 -0.069 1.614
H 2.620 -0.844 0.783
H 2.563 0.910 0.939

22
transition state, 70 kcal/mol above the reactant
C -2.330 2.248 0.312
C -1.448 1.038 0.532
O -1.888 -0.093 0.133
C -0.366 -1.644 -0.231
C 0.522 -0.854 -1.054
N 1.006 -2.280 -0.857
C 1.343 0.271 -0.485
C 1.869 0.020 0.921
S 0.283 1.741 -0.600
H -2.636 2.292 -0.731
H -3.221 2.133 0.931
H -1.821 3.172 0.586
H -0.927 1.072 1.503
H -1.218 -2.137 -0.662
H -0.262 -1.644 0.838
H 0.205 -0.691 -2.073
H 0.958 -2.908 -1.640
H 1.790 -2.410 -0.237
H 2.188 0.437 -1.157
H 1.058 -0.054 1.645
H 2.491 -0.880 0.995
H 2.489 0.864 1.215

22
product, 19 kcal/mol relative to the reactant
C -3.233 1.768 0.375
C -2.649 0.554 1.030
O -2.776 -0.572 0.610
C 0.252 -1.418 -0.454
C 0.821 -0.186 -1.118
N 1.032 -2.625 -0.705
C 1.929 0.591 -0.509
C 2.549 0.206 0.808
S 0.325 1.457 -0.497
H -3.716 1.501 -0.561
H -3.957 2.223 1.051
H -2.446 2.502 0.201
H -2.080 0.739 1.957
H -0.765 -1.581 -0.807
H 0.173 -1.262 0.620
H 0.829 -0.230 -2.202
H 1.035 -2.852 -1.690
H 1.996 -2.491 -0.430
H 2.619 1.035 -1.215
H 1.806 -0.177 1.503
H 3.314 -0.557 0.652
H 3.026 1.069 1.265

Bond lengths, start to saddle to product (Å; atoms in order): C2–S9 1.82, 2.18, 3.46; O3–C4 1.41, 2.20, 3.32; C5–N6 1.46, 1.52, 2.48; C4–N6 2.40, 1.64, 1.46; C5–S9 2.74, 2.64, 1.82